Calculated start, saddle point and product (gas phase, electronic energies; ±0.8 kcal/mol)

CSC(C)(S)N(C)/C(C)=C\O → CSC(C)([S-])[NH+](C)/C(C)=C\O ([1,3] hydrogen shift)

Start (Å)
C 1.79 1.87 2.18
S 0.39 0.74 2.00
C 0.78 -0.16 0.41
C 1.31 0.79 -0.65
S 2.11 -1.33 0.92
N -0.38 -0.86 -0.04
C -1.08 -1.71 0.91
C -1.22 -0.33 -1.07
C -1.38 -1.22 -2.26
C -1.87 0.85 -1.00
O -1.83 1.78 -0.02
H 2.72 1.31 2.13
H 1.70 2.31 3.17
H 1.77 2.65 1.43
H 1.43 0.24 -1.58
H 0.63 1.62 -0.81
H 2.28 1.18 -0.35
H 2.41 -1.73 -0.33
H -1.68 -2.42 0.36
H -1.74 -1.13 1.57
H -0.35 -2.25 1.51
H -1.71 -2.22 -1.96
H -2.12 -0.82 -2.96
H -0.43 -1.34 -2.78
H -2.49 1.16 -1.83
H -1.24 1.50 0.70

Saddle point (Å), 27.5 kcal/mol above the start
C 1.87 1.69 2.39
S 0.35 0.83 1.97
C 0.87 0.04 0.41
C 1.22 1.07 -0.65
S 2.17 -1.23 0.56
N -0.25 -0.88 -0.08
C -1.02 -1.55 0.98
C -1.10 -0.45 -1.17
C -1.02 -1.32 -2.39
C -1.93 0.60 -1.09
O -2.08 1.47 -0.08
H 2.68 0.96 2.40
H 1.73 2.09 3.39
H 2.09 2.50 1.70
H 1.40 0.56 -1.60
H 0.44 1.82 -0.78
H 2.15 1.56 -0.36
H 0.80 -1.66 -0.24
H -1.56 -2.38 0.52
H -1.74 -0.88 1.44
H -0.33 -1.93 1.73
H -1.22 -2.36 -2.14
H -1.73 -1.00 -3.15
H -0.01 -1.29 -2.82
H -2.57 0.83 -1.93
H -1.39 1.39 0.60

Product (Å), 16.1 kcal/mol from the start
C 1.80 1.79 2.33
S 0.34 0.82 1.91
C 1.02 -0.06 0.43
C 1.36 0.93 -0.68
S 2.29 -1.22 0.78
N -0.22 -0.93 -0.10
C -0.95 -1.64 0.99
C -1.13 -0.42 -1.13
C -1.12 -1.22 -2.39
C -1.94 0.64 -0.96
O -2.05 1.49 0.07
H 2.64 1.10 2.34
H 1.63 2.18 3.33
H 1.96 2.61 1.64
H 1.59 0.37 -1.59
H 0.58 1.66 -0.87
H 2.27 1.44 -0.39
H 0.37 -1.65 -0.54
H -1.49 -2.47 0.54
H -1.65 -0.96 1.45
H -0.20 -2.00 1.70
H -1.37 -2.27 -2.20
H -1.85 -0.83 -3.09
H -0.14 -1.19 -2.86
H -2.61 0.88 -1.76
H -1.30 1.43 0.70

Bond lengths, start to saddle to product (Å; atoms in order): S5–H18 1.34, 1.64, 2.37; N6–H18 2.94, 1.32, 1.03